Computed reactions and their energies (gas phase, electronic energies; products apart, ions in contact; closed-shell steps only; ±0.5 kcal/mol)

reaction, reaction energy (kcal/mol)
NCC(S)CO >> C=C(S)CO.N  +13
NCC(S)CO >> C=C(S)CN.O  +9
NCC(S)CO >> CN.OCC=S  +23
NCC(S)CO >> NCC(O)CS  -4
NCC(S)CO >> NCCC=O.S  +9
NCC(S)CO >> N/C=C/CO.S  +16
NCC(S)CO >> NC/C=C/O.S  +18
NCC(S)CO >> CO.NCC=S  +26
C=C=C=C(C)C(N)(Br)CO >> C/C(C#CCBr)=C(/N)CO  -7
C=C=C=C(C)C(N)(Br)CO >> C=CC#CC.N=C(Br)CO  +14
C=C=C=C(C)C(N)(Br)CO >> C=CC1=C(C)C(N)(Br)CO1  -34
C=C=C=C(C)C(N)(Br)CO >> C=C=C1OC[C@@](N)(Br)[C@@H]1C  -12
C=C=C=C(C)C(N)(Br)CO >> C[C@@H]1C2=C(C2)OC[C@@]1(N)Br  +21
C#CN1C(=O)C1(O)[SiH3] >> C#C/N=C(\O)[SiH3].[C-]#[O+]  -31
C#CN1C(=O)C1(O)[SiH3] >> C#C/N=C(/O)[SiH3].[C-]#[O+]  -31
C#CN1C(=O)C1(O)[SiH3] >> C#C/N=C(\[SiH3])C(=O)O  -41
CC(C)C(CO)Cc1ccc(C#N)cc1 >> CC(C)[C@@H]1CO[C@@H]2C=C(C#N)C=C[C@H]2C1  +22
COC([O-])(O)OCCC#N >> CO.N#CCCOC(=O)[O-]  -26
CC1(C)NCC1S >> CC(C)NCC=S  0
CC1(C)NCC1S >> CNC(C)(C)C=S  0
CC1(C)NCC1S >> C=C(C)C(S)CN  -5
CC1(C)NCC1S >> CC(C)(S)C1CN1  +4
CC1(C)NCC1S >> CC1(C)[NH2+]C[C-]1S  +57
CC1(C)NCC1S >> C=N.CC(C)=CS  +15